Calculated reactions (gas phase, no zero-point energy; ±3 kJ/mol)

F[B-:3](F)([O+:1]1C[CH:2]1C1CCC1)[F:4] → F[B:3](F)[O:1]C[CH:2](C1CCC1)[F:4] (rearrangement): broken O1–C2, B3–F4; formed C2–F4; Ea = 137 kJ/mol

F[B-:3](F)([O+:2]1C(C2CCC2)[CH2:1]1)[F:4] → F[B:3](F)[O:2]C(C1CCC1)[CH2:1][F:4] (rearrangement): broken C1–O2, B3–F4; formed C1–F4; Ea = 186 kJ/mol